Isomers, calculated energies in kcal/mol (gas phase, electronic energies; best shapes found; from a machine-learned potential)

isomer,energy
CC/C(C)=C(\N)C(O)C=O,0.0
CC[C@@H](C)[C@]1(N)O[C@H]1C=O,10.8 ± 0.7
C=C(CC)[C@@]1(N)OC[C@H]1O,18.0 ± 0.7
CC/C(C)=C(\N)[C@@H]1O[C@H]1O,20.0 ± 0.7
CC/C(C)=C([NH3+])/C(O)=C/[O-],39.8 ± 0.8
CC[C@@H](C)C(=[NH2+])[C@@H]([O-])C=O,45.7 ± 0.7

isomer,energy
C=CC1OC(C)(C)C1=S,0.0
C=C=CC(=S)C(C)(C)O,2.0 ± 0.6
C#C/C=C(\S)C(C)(C)O,4.8 ± 0.6

isomer,energy
CCC/C(C)=N\C=N,0.0
CCC/C(C)=N/C=N,0.2 ± 0.6
CCCC1(C)N=CN1,11.2 ± 0.6

isomer,energy
COCCNC=O,0.0
NCCOCC=O,16.8 ± 0.5
NCCO/C=C/O,24.9 ± 0.5
N[C]COCCO,52.9 ± 0.5
[NH3+]C[CH-]OCC=O,77.2 ± 0.5

isomer,energy
C[C@H]1CC[C@H](C)C1O,0.0
C[C@H]1[C@H](C)CC[C@H]1O,1.6 ± 0.3
C=C[C@@H](O)[C@@H](C)CC,17.1 ± 0.3

isomer,energy
OC1CCOC1,0.0
CCOCC=O,8.2 ± 0.2
C[C@@H]1OC[C@H]1O,15.2 ± 0.2
CCO/C=C/O,16.4 ± 0.2